Calculated reactions, lowest barriers found (gas phase, no zero-point energy; products apart; closed-shell steps only; machine-learned potential)

# C=C(C)/C=C\C(N)([O-])OC

| product | barrier (kcal/mol) | reaction energy (kcal/mol) | kind |
|---|---|---|---|
| C=C/C=C\C([O-])(NC)OC | 103.8 ± 0.7 | 7.5 ± 0.7 |  |


# CCN(C)SCCCN

| product | barrier (kcal/mol) | reaction energy (kcal/mol) | kind |
|---|---|---|---|
| C=C.CNSCCCN | 72.8 ± 0.6 | 21.1 ± 0.6 | loss of ethylene |
| C=CCSN(C)CC.N | 72.9 ± 0.6 | 13.4 ± 0.6 | loss of ammonia |
| CN(S)CCCCCN | 99.5 ± 2.1 | 1.9 ± 0.6 |  |


# CCC(=O)/C(=C/Cl)CNO

| product | barrier (kcal/mol) | reaction energy (kcal/mol) | kind |
|---|---|---|---|
| CC/C([O-])=C(\CCl)C[NH+]=O | 32.9 ± 0.7 | 23.7 ± 0.7 | [1,5] hydrogen shift |
| CCC1(O)ONC/C1=C\Cl | 42.9 ± 0.7 | -3.8 ± 0.7 |  |
| CC/C([O-])=C(/CCl)C[NH+]=O | 43.6 ± 0.7 | 27.1 ± 2.1 | [1,5] hydrogen shift |
| CC/C(O)=C1\CNOC1Cl | 52.7 ± 0.7 | -3.8 ± 0.7 |  |
| CCC(=O)/C(C=N)=C/Cl.O | 56.9 ± 0.7 | -24.7 ± 0.7 | loss of water |
| C=N.CCC(=O)/C(O)=C/Cl | 71.2 ± 2.1 | -14.3 ± 0.7 |  |


# CPCS/C(C)=C(\N)F

| product | barrier (kcal/mol) | reaction energy (kcal/mol) | kind |
|---|---|---|---|
| C=PC.CC(=S)C(N)F | 39.3 ± 0.6 | 25.4 ± 0.6 |  |
| CPCSC(C)=C=N.F | 60.2 ± 0.6 | 24.6 ± 0.6 | loss of hydrogen fluoride |
| CPCSC(C)C(=N)F | 73.2 ± 0.6 | -2.8 ± 0.6 |  |
| CCPS/C(C)=C(\N)F | 77.4 ± 0.7 | -9.9 ± 0.6 |  |